Calculated reaction energies (gas phase, no zero-point energy; products apart; closed-shell steps only; machine-learned potential, ±0.4 kcal/mol)

reaction, reaction energy (kcal/mol)
NCC(O)[SiH2]N>>NC[C@H]1O[Si@@H]1N.[H][H],16.2
NCC(O)[SiH2]N>>NCC([OH2+])[SiH-]N,62.4
NCC(O)[SiH2]N>>N/C=C/[SiH2]N.O,0.7
NCC(O)[SiH2]N>>N/C=C\[SiH2]N.O,0.2
NCC(O)[SiH2]N>>CN.N[SiH2]C=O,21.9
NCC(O)[SiH2]N>>C=N.N[SiH2]CO,25.3